CC#CCC(=O)Cl with 6 partners: lowest computed barriers found (electronic energies, gas phase; relative to the pair in contact; products in contact; machine-learned potential, ±0.03 eV)

barrier and reaction energy in eV
methanethiolate → CC#C/C=C(\[O-])Cl.CS   0.03   -0.52
cyanide → CC#CCC(=O)C#N.[Cl-]   0.13   -0.93
hydroxide → C/C(O)=[C-]/CC(=O)Cl   0.35   -0.75
acetylium → CC#CCC#[O+].CC(=O)Cl   0.35   -0.01
bromide → CC#CCC(=O)Br.[Cl-]   0.49   +0.28
chloride → CC#C/C=C(/[O-])Cl.Cl   0.61   +0.51